Calculated relative energies of isomers, kJ/mol (gas phase, electronic energies; best shapes found; from a machine-learned potential)

| isomer | energy |
|---|---|
| CC[B-]1(C)CC(C)=[N+](C)C1 | 0 |
| CCB(C)/C=C(/C)N(C)C | 16 ± 3 |
| C=C(/C=[B-](/C)CC)[NH+](C)C | 155 ± 3 |

---

| isomer | energy |
|---|---|
| CC1CN(S#N)/C1=N/C#N | 0 |
| C=N/C(=C/C)N(C#N)N=S | 72 ± 3 |
| CC1CN=C1N(C#N)N=S | 81 ± 3 |

---

| isomer | energy |
|---|---|
| C1CC[C+](C2CCC2)CC1 | 0 |
| [CH+]1CCCC(C2CCC2)C1 | 73 ± 2 |
| [CH+]1CCCCC1C1CCC1 | 82 ± 2 |

---

| isomer | energy |
|---|---|
| C=C1CCC(C)(Cl)C1 | 0 |
| C=C1CCCC1(C)Cl | 4 ± 2 |
| C=C(CC)/C(C)=C/Cl | 68 ± 2 |
| C=C1CCC1(C)CCl | 95 ± 2 |
| C#CC(C)(CC)CCl | 133 ± 2 |

---

| isomer | energy |
|---|---|
| C=C(Cl)P(F)C(C)CC | 0 |
| C=C(F)P(Cl)C(C)CC | 28 ± 3 |
| CCC(C)/P=C(\Cl)CF | 116 ± 3 |
| CC[C@H](C)P1C[C@]1(F)Cl | 118 ± 3 |

---

| isomer | energy |
|---|---|
| C/C=C1/OCC=C1NC | 0 |
| CC=C=C(CC=O)NC | 73 ± 3 |
| CC#C/C(CCO)=N\C | 73 ± 3 |
| C=CC(=C=C(C)O)NC | 88 ± 3 |
| CC#C/C(=C\CO)NC | 100 ± 3 |
| CNC1=C=C(C)OCC1 | 119 ± 3 |
| CC#C[C@]1(NC)C[C@@H]1O | 151 ± 3 |
| CC=C=C(NC)C1CO1 | 170 ± 3 |
| C=[NH+][C-](C#CC)CCO | 198 ± 3 |

---

| isomer | energy |
|---|---|
| C[C@]1([C@H]2CN2)N[Si@@H]([O-])[NH2+]1 | 0 |
| C[C@](N)(CC=N)[Si@H]1NO1 | 226 ± 3 |
| C[C@](N)([C@H]1CN1)[Si@H]1NO1 | 277 ± 3 |
| C[C@@](N)([SiH2]N=O)[C@H]1CN1 | 418 ± 9 |

---

| isomer | energy |
|---|---|
| C/C=N/OC(F)C(C)=O | 0 |
| C=C(O)C(F)O/N=C/C | 41 ± 3 |
| C/C(=C\F)OC(C)N=O | 142 ± 3 |

---

| isomer | energy |
|---|---|
| C=NSCCNCS | 0 |
| CN1CN(S)CCS1 | 2 ± 2 |
| CN1SCCN1CS | 35 ± 2 |
| C=CN(CS)N(C)S | 116 ± 2 |
| CN1SCC[NH+]1C[S-] | 142 ± 2 |

---

| isomer | energy |
|---|---|
| NCC1NCCC1=O | 0 |
| N/C=C/C(=O)CCN | 8 ± 2 |
| NCC1=C(O)CCN1 | 51 ± 2 |
| NCC1NCC=C1O | 53 ± 2 |
| C=NC(CN)C(C)=O | 55 ± 2 |
| NCC1[NH2+]CC=C1[O-] | 146 ± 2 |
| NC[C@H]1N2CC[C@]12O | 169 ± 2 |